Calculated start, saddle point and product (gas phase, no zero-point energy; machine-learned potential, ±0.6 kcal/mol)

CC[C@H](O)N[C@@H](C)F → CC(N)F.CCC=O

Start (Å)
C 0.4 1.0 -2.2
C -0.1 -0.4 -1.7
C 0.7 -0.9 -0.5
O 0.3 -2.3 -0.3
N 0.6 -0.2 0.7
C -0.7 0.1 1.2
C -0.7 0.5 2.6
F -1.3 1.1 0.5
H 1.4 1.0 -2.4
H 0.2 1.7 -1.4
H -0.2 1.3 -3.1
H -1.1 -0.4 -1.5
H 0.1 -1.1 -2.5
H 1.8 -0.9 -0.8
H 0.8 -2.6 0.5
H 1.2 0.6 0.8
H -1.3 -0.8 1.0
H -1.7 0.8 3.0
H -0.3 -0.3 3.3
H -0.0 1.4 2.8

Saddle point (Å), 45.9 kcal/mol above the start
C -1.8 0.1 1.7
C -0.4 0.7 1.6
C 0.6 -0.4 1.2
O 1.9 -0.0 1.3
N 0.7 -0.8 -0.3
C 0.3 0.2 -1.3
C 0.9 -0.1 -2.7
F -1.0 0.3 -1.4
H -2.2 -0.3 0.7
H -2.6 0.9 2.0
H -1.9 -0.7 2.4
H -0.4 1.5 0.9
H -0.1 1.0 2.6
H 0.4 -1.3 1.7
H 1.8 -0.6 0.1
H 0.3 -1.7 -0.6
H 0.7 1.2 -0.9
H 0.6 -1.1 -3.0
H 0.6 0.7 -3.4
H 2.0 -0.1 -2.6

Product (Å), 9.3 kcal/mol from the start
C -1.7 -0.2 1.8
C -0.5 0.7 2.0
C 0.7 -0.1 2.3
O 1.7 -0.1 1.6
N 0.7 -1.1 -1.1
C 0.5 0.2 -1.6
C 0.6 0.3 -3.1
F -0.8 0.6 -1.2
H -1.6 -0.8 1.0
H -2.6 0.4 1.7
H -1.9 -0.9 2.7
H -0.3 1.3 1.2
H -0.7 1.4 2.9
H 0.7 -0.8 3.2
H 1.4 -1.2 -0.3
H 0.9 -1.8 -1.8
H 1.2 0.9 -1.1
H -0.0 -0.5 -3.5
H 0.4 1.3 -3.4
H 1.7 0.0 -3.4

Bond lengths, start to saddle to product (Å; atoms in order): C3–N5 1.45, 1.60, 3.53; O4–H15 0.96, 1.42, 2.21; N5–H15 2.39, 1.17, 1.01